Lowest calculated barriers found (gas phase, electronic energies; relative to separate molecules; products apart, ions in contact; closed-shell steps only; from a machine-learned potential)

COC(O)OC.OCOCSS

| product | barrier (kcal/mol) | reaction energy (kcal/mol) |
|---|---|---|
| C=O.CO.COC=O.OCSS | 24.2 ± 0.8 | 17.0 ± 0.8 |


COC1(CO)COC1=O

| product | barrier (kcal/mol) | reaction energy (kcal/mol) |
|---|---|---|
| C=C(CO)OC.O=C=O | 43.6 ± 0.4 | -18.6 ± 0.4 |
| C=O.COC(=C=O)CO | 62.9 ± 0.4 | 45.2 ± 0.4 |
| COC1(COC=O)CO1 | 70.7 ± 0.4 | 11.3 ± 0.4 |
| C=O.OCC1=C(O)OC1 | 74.4 ± 0.4 | 41.2 ± 0.4 |
| CO.O=C1OC/C1=C\O | 79.5 ± 0.4 | 13.9 ± 0.4 |
| C=O.COC1COC1=O | 99.6 ± 0.4 | 21.6 ± 0.4 |


C=C1[C@H](C)CO[C@@]1(P)S

| product | barrier (kcal/mol) | reaction energy (kcal/mol) |
|---|---|---|
| C=C(C(P)=S)C(C)CO | 36.6 ± 0.6 | 6.2 ± 0.7 |
| C=CC(C)COC(P)=S | 75.1 ± 0.6 | 3.5 ± 0.7 |


CC(=O)O/C=C\C([O-])O

| product | barrier (kcal/mol) | reaction energy (kcal/mol) |
|---|---|---|
| CC=O.O=C(O)/C=C\[O-] | 19.9 ± 0.4 | -26.8 ± 0.4 |
| CC(=O)O[CH-]C(O)C=O | 29.8 ± 0.4 | 22.4 ± 0.4 |
| O=CO.[CH-]=COC(C)=O | 30.5 ± 0.4 | 24.9 ± 0.4 |


N=C1C=CC1Br.N=C1CC=C1Cl

| product | barrier (kcal/mol) | reaction energy (kcal/mol) |
|---|---|---|
| N=C1C[C@H]([C@@]2(Cl)C=CC2=N)[C@H]1Br | 35.2 ± 0.9 | -28.4 ± 0.8 |
| N=C1C(Br)=C[C@H]1[C@@]1(Cl)CCC1=N | 36.1 ± 0.9 | -29.6 ± 0.8 |
| N=C1C[C@H](/N=C2/CC=C2Cl)[C@H]1Br | 39.1 ± 0.8 | -24.3 ± 0.8 |
| N=C1C[C@H]2NC3=C[C@H]([C@@H]3Br)[C@@]12Cl | 41.4 ± 0.8 | 16.8 ± 0.8 |
| N=C1C(Br)=C[C@H]1N[C@H]1CC=C1Cl | 47.8 ± 0.8 | -11.4 ± 0.8 |


N=C1OCCC(=O)O1

| product | barrier (kcal/mol) | reaction energy (kcal/mol) |
|---|---|---|
| O=C1CCOC(=O)N1 | 53.8 ± 0.6 | -26.8 ± 0.6 |
| N#COCCC(=O)O | 56.6 ± 0.6 | 7.6 ± 0.6 |
| NC(=O)OCC=C=O | 66.0 ± 0.6 | -0.5 ± 0.6 |
| N=C(O)OCC=C=O | 66.8 ± 0.6 | 21.4 ± 0.6 |
| C=CC(=O)OC(N)=O | 67.1 ± 0.6 | -13.5 ± 0.6 |
| N#COC(=O)CCO | 71.3 ± 0.6 | 16.3 ± 0.6 |
| N=C1OCC=C(O)O1 | 72.2 ± 0.6 | 20.3 ± 0.6 |
| C=CC(=O)OC(=N)O | 74.4 ± 0.6 | 3.1 ± 0.6 |


CCC(C)(F)C(C)=C=O

| product | barrier (kcal/mol) | reaction energy (kcal/mol) |
|---|---|---|
| C=C(CC)C(C)=C=O.F | 50.7 ± 0.6 | 13.8 ± 0.6 |
| C/C=C(/C)C(C)=C=O.F | 59.8 ± 0.6 | 14.9 ± 0.7 |
| C[C@@]1(C=O)CC[C@]1(C)F | 61.1 ± 2.1 | 2.4 ± 0.6 |
| CC[C@]1(F)C[C@]1(C)C=O | 69.5 ± 2.1 | 8.2 ± 0.6 |
| C/C=C(/C)F.CC#CO | 73.8 ± 0.6 | 54.1 ± 0.6 |
| C=C(F)CC.CC#CO | 76.0 ± 0.6 | 56.1 ± 0.6 |
| CC/C(F)=C(/C)C(C)=O | 76.2 ± 0.6 | -5.1 ± 0.6 |


CO/C(Br)=C(\C(=O)O)C(C)O

| product | barrier (kcal/mol) | reaction energy (kcal/mol) |
|---|---|---|
| CO/C(Br)=C/C(C)O.O=C=O | 58.4 ± 0.8 | -4.3 ± 0.8 |